Loss of dimethylamine, calculated (gas phase, electronic energies; closed-shell steps only; from a machine-learned potential)

(barrier; kJ/mol)
CC(N)N(C)C → CC=N.CNC: 223 ± 2
CC(N)N(C)C → C=CN.CNC: 284 ± 2
CN(C)C(N)CCF → CNC.N/C=C/CF: 262 ± 2
CNCCCCOC → C=CCOC.CNC: 348 ± 9
C#CCCC(N)N(C)C → C#CCCC=N.CNC: 214 ± 3
CN(C)C(N)CCF → CNC.N=CCCF: 218 ± 2